Computed reactions, easiest found (electronic energies, gas phase; reactants and products apart; closed-shell steps only; from a machine-learned potential)

# NC(N)ONS.OC1=NCC1O
  NC(N)ONS.O=CCN[C]O   activation energy 43.4 ± 0.9 kcal/mol, reaction energy +13.4 ± 0.8 kcal/mol

# O=C=C([O-])O[S+]=O
  O=C1OS(=O)C1=O   activation energy 5.8 ± 2.1 kcal/mol, reaction energy -30.2 ± 2.1 kcal/mol

# C=NN(C)SC1CC1
  C/N=N\CCCC=S   activation energy 56.5 ± 0.6 kcal/mol, reaction energy -9.1 ± 0.6 kcal/mol
  C/N=N\C.S=C1CC1   activation energy 59.6 ± 0.6 kcal/mol, reaction energy +30.6 ± 0.6 kcal/mol
  [CH]NN(C)SC1CC1   activation energy 82.5 ± 0.6 kcal/mol, reaction energy +39.5 ± 0.6 kcal/mol